[1,5] shift of a group, calculated (electronic energies, gas phase; closed-shell steps only)

barrier, reaction energy in kcal/mol
C=C1C(=N)C(C)=NN1C | C=C1N/C1=C(C)/N=N/C | 90.2 ± 0.7 | 59.1 ± 0.6
CC1=CC=CB(S)O1 | CC1(S)C=CC=BO1 | 99.5 ± 0.6 | 81.9 ± 0.7
COC1(C)N=CN=CN1 | COC1=NC=NC(C)N1 | 67.1 ± 0.6 | -5.2 ± 0.6
C=N/C(C)=C(\CC)C(C)=O | C=C(C(C)=O)/C(C)=N\CC | 64.8 ± 0.7 | -1.7 ± 0.7
COC1(C)N=CN=CN1 | COC1N=CN=C(C)N1 | 45.8 ± 0.7 | -1.0 ± 0.6
C=CCS/C=C\S(C)=O | C=CCO[S+](C)/C=C\[S-] | 57.4 ± 0.6 | 19.1 ± 0.6
C=CC(S/C=C\S(C)(=O)=O)c1cccs1 | C=CC(OS(C)(=O)=CC=S)c1cccs1 | 54.4 ± 1.1 | 36.2 ± 1.1
CO/C(Cl)=C(/CSC)C(=N)N | C[NH2+]C(=N)/C(CSC)=C(\[O-])Cl | 60.2 ± 0.8 | -4.0 ± 0.8
C=CCS/C=C\c1cccs1 | C=CCC1C=CS/C1=C\C=S | 50.7 ± 2.1 | 12.7 ± 0.8
C#CC1=NC(N)NNC1 | NC=C=C1CNNC=N1 | 87.3 ± 0.6 | -6.9 ± 0.6
NC1COC(=S)C(C=S)=C1S | NS/C=C1/C(=S)OCC=C1S | 83.1 ± 0.9 | 10.0 ± 0.8
N#CC1=C[C@@H]2C[C@]12Cl | ClC12C=CC1=C=NC2 | 73.3 ± 2.1 | 61.4 ± 2.1